Computed reactions, easiest found (electronic energies, gas phase; relative to separate molecules; products apart, ions in contact; closed-shell steps only; machine-learned potential)

product, barrier, reaction energy (eV)

C=CC=C.CC(=O)/C=C/C=O
CC(=O)[C@@H]1CC=CC[C@H]1C=O	0.69 ± 0.02	-1.84 ± 0.02  ([4+2] cycloaddition)
CC1(/C=C/C=O)CC=CCO1	1.30 ± 0.02	-0.89 ± 0.02  ([4+2] cycloaddition)
C=C=CCC(C=O)CC(C)=O	1.60 ± 0.02	-0.38 ± 0.02  (addition)
C=C=CCC(O)/C=C/C(C)=O	1.86 ± 0.02	-0.04 ± 0.02  (addition)
C/C=C\CCC(=O)/C=C/C=O	2.24 ± 0.09	-0.85 ± 0.02  (addition)

* * *

C=P.CC(=O)N/C=C/C=O
CC(=O)NC1C=COPC1	0.51 ± 0.03	-1.78 ± 0.03  ([4+2] cycloaddition)
CPC(C=O)/C=N/C(C)=O	0.76 ± 0.03	-0.73 ± 0.03  (addition)
CC(=O)/N=C/C(C=O)CP	0.96 ± 0.03	-0.44 ± 0.03  (addition)
C=C(N/C=C/C=O)OPC	1.17 ± 0.03	-0.47 ± 0.03  (addition)
CPO/C(C)=N\C=C\C=O	1.63 ± 0.03	-0.73 ± 0.03  (addition)
CPN(/C=C/C=O)C(C)=O	1.90 ± 0.03	-1.30 ± 0.03  (addition)

* * *

CN.Nc1ccc(/C=C/C=O)cc1
CNC(C=O)Cc1ccc(N)cc1	2.14 ± 0.04	-0.49 ± 0.04  (addition)

* * *

C=CN(C)C.NCOc1ccccc1
CN(C)[C@@H]1C[C@H]2C=C[C@@H]1C(OCN)=C2	1.64 ± 0.04	+0.26 ± 0.04  ([4+2] cycloaddition)

* * *

C=CC=C.O=C/C=C\Cl
O=C[C@@H]1CC=CC[C@@H]1Cl	0.88 ± 0.03	-1.94 ± 0.03  ([4+2] cycloaddition)
C=C[C@@H](C)[C@@H](Cl)C=C=O	1.83 ± 0.03	-1.03 ± 0.03  (addition)
C=C=CCC(C=O)CCl	1.98 ± 0.03	-0.43 ± 0.03  (addition)

* * *

CNNC(=S)C(C)(P)Cl
C=N.CC(P)(Cl)C(=N)S	2.05 ± 0.03	+0.47 ± 0.03
C/N=N/[C@@H](S)[C@](C)(P)Cl	2.25 ± 0.03	+0.61 ± 0.03
CC(P)Cl.CNN=C=S	4.01 ± 0.03	+1.08 ± 0.03

* * *

COO.O=C/C=C/Cl
COO.OC=C=CCl	1.81 ± 0.02	+1.09 ± 0.02

* * *

CN.O=C/C=C/CC(=O)O
CNC(O)(O)C/C=C/C=O	1.45 ± 0.03	-0.01 ± 0.03  (addition)
CNC(CC=O)CC(=O)O	1.46 ± 0.03	-0.77 ± 0.03  (addition)
NCC(C=O)CCC(=O)O	2.19 ± 0.03	-0.93 ± 0.03  (addition)
NCC(/C=C\O)CC(=O)O	2.22 ± 0.03	-0.74 ± 0.03  (addition)

* * *

CC(=C=C=O)CN=O
C=C(C)C(=C=O)N=O	0.82 ± 0.03	-0.80 ± 0.03  ([1,3] shift of a group)
C=C1CN(O)C1=C=O	1.82 ± 0.03	0.00 ± 0.02
C=C1CNOC1=C=O	1.94 ± 0.09	-0.56 ± 0.02
C/C(C=C=O)=C/N=O	2.22 ± 0.03	-1.05 ± 0.09  ([1,3] hydrogen shift)
CC(=C=C=O)/C=N/O	2.40 ± 0.03	-0.89 ± 0.03  ([1,3] hydrogen shift)
CC(=C=C=O)/C=N\O	2.53 ± 0.02	-0.65 ± 0.02  ([1,3] hydrogen shift)
CC1=CN(O)C1=C=O	2.69 ± 0.03	+0.19 ± 0.02

* * *

O=C/C=C/OC(F)(F)F.c1c[nH]cn1
O[C@@H](/C=C/OC(F)(F)F)[C@@H]1C=NC=N1	1.53 ± 0.04	+0.11 ± 0.04  (addition)
O=C=C[C@@H](OC(F)(F)F)[C@@H]1CNC=N1	2.49 ± 0.04	-0.13 ± 0.04  (addition)
O=C/C=C(/OC(F)(F)F)C1C=NCN1	2.80 ± 0.04	+0.27 ± 0.04  (addition)

* * *

Br.NCC=O
NCC(O)Br	0.96 ± 0.02	-0.72 ± 0.02  (addition)
C=O.C=[NH2+].[Br-]	1.96 ± 0.02	+0.60 ± 0.02  (loss of bromide)
N.O=CCBr	2.20 ± 0.02	-0.13 ± 0.02
C=O.NCBr	2.26 ± 0.02	+0.28 ± 0.02

* * *

NCc1ccc(N)cc1
N=C1C=CC(CN)=CC1	3.51 ± 0.03	+1.13 ± 0.03  (hydrogen shift)
C=N.Nc1ccccc1	4.48 ± 0.03	+0.98 ± 0.03